Loss of methylamine, calculated (gas phase, electronic energies; products apart; closed-shell steps only; ±0.03 eV)

(barrier, reaction energy; eV)
C=C(C)C(C)COCN → C=C(C)C(C)C=O.CN: 2.99, +0.38
CNC(N)(CN)C(C)(C)C → CC(C)(C)C(=N)CN.CN: 2.39, +0.42
CNC(C)(F)CCS → C=C(F)CCS.CN: 3.37, +1.19
CN[C@@H](O)[C@](C)(F)NC → CN.CNC(C)(F)C=O: 1.81, +0.82